[1,5] hydrogen shift, calculated reaction energy (electronic energies, gas phase; closed-shell steps only; from a machine-learned potential)

(reaction energy; kcal/mol)
C=N/C(C=O)=C(/O)C(C)C | C=N/C(=C/O)C(=O)C(C)C | -2.6 ± 0.7
C=C(F)NC(O)S | C/C(F)=[NH+]\C(O)[S-] | 11.9 ± 0.5
C/C=C(\C=O)NC(O)S | CC/C(C=O)=[NH+]\C(O)[S-] | 16.4 ± 0.7
C=C(C)/C(NC)=C(/C)N | CNC(C(C)=N)=C(C)C | -3.4 ± 0.6
CC#CC1=C(C)CC=C1 | CC#CC1=CC=CC1C | 1.8 ± 0.4
C=C(Cl)/C(=C\C)CC | C=C/C(CC)=C(\C)Cl | -3.1 ± 0.6
Cc1c[nH]cc1O | CC1=C(O)C=NC1 | 9.2 ± 0.5
CCN(C=C=O)NC | C=[NH+]N(/C=C/[O-])CC | 29.6 ± 0.6
N#CC1=C=CC=C1F | N#CC1=C(F)CC#C1 | 9.9 ± 2.1
N=C=C(C#CS)CO | N#CC(=C=CS)CO | -22.1 ± 0.6
C=C=C(/C=C\N)P1CO1 | C#C/C(=C\CN)P1CO1 | 9.5 ± 0.6